Isomers, calculated energies in kcal/mol (electronic energies, gas phase; best shapes found; ±0.7 kcal/mol)

| isomer | energy |
|---|---|
| C/N=C1/C[C@H]2CN=N[C@@H]1C2 | 0.0 |
| C=CN1NCC=C/C1=N\C | 12.0 |
| CN=C=CC1CC=NNC1 | 15.1 |

| isomer | energy |
|---|---|
| CN1CC(=O)CC2=CCC21 | 0.0 |
| C/N=C\C(=O)CC1=CCC1 | 13.2 |
| C=C1CCC1N(C)C=C=O | 26.4 |
| C=C1C[C@]2([O-])C=[N+](C)[C@H]1C2 | 27.6 |

| isomer | energy |
|---|---|
| N/C=N/C1=NC[C@H]2CO[C@@H]1N2 | 0.0 |
| N/C=N/C1=NCC(CO)N=C1 | 0.7 |
| N/C=N/C=N/CC1COC=N1 | 3.0 |
| N/C=N/C1=CNC(C=O)CN1 | 5.8 |
| NC/N=C1/[C@H]2N[C@H]3CN1[C@H]3O2 | 34.6 |

| isomer | energy |
|---|---|
| COC1CC=CN1 | 0.0 |
| CO/C=C/C=C\N | 8.2 |
| COC/C=C\C=N | 14.0 |
| COCC=C=CN | 30.4 |
| C=C/C=C\NOC | 47.1 |